Easiest reactions found, calculated (gas phase, no zero-point energy; relative to separate molecules; products apart, ions in contact; closed-shell steps only)

Reactions of CC1(ON)N=CN1

| product | barrier (kJ/mol) | reaction energy (kJ/mol) |
|---|---|---|
| C/C(=N\C=N)ON | 58 ± 2 | -74 ± 2 |
| C/C(=N/C=N)ON | 123 ± 2 | -57 ± 2 |
| C#N.CC(=N)ON | 188 ± 2 | -38 ± 2 |
| CC1=NCN1.N=O | 224 ± 2 | 128 ± 9 |
| [C-]#[N+]C(C)(N)ON | 315 ± 2 | -24 ± 2 |

---

Reactions of C=C1CCCN=C1C

| product | barrier (kJ/mol) | reaction energy (kJ/mol) |
|---|---|---|
| CC1=C(C)N=CCC1 | 259 ± 2 | 1 ± 2 |
| C=C1CCCNC1=C | 271 ± 2 | 32 ± 2 |
| CC1=NC[C@@H]2C[C@]12C | 380 ± 9 | 26 ± 2 |
| C=CC(=C)C(C)N=C | 407 ± 2 | 112 ± 2 |

---

Reactions of CCC(N)(CC)CC

| product | barrier (kJ/mol) | reaction energy (kJ/mol) |
|---|---|---|
| CC=C(CC)CC.N | 318 ± 2 | 59 ± 2 |
| C=C.CC[C-]([NH3+])CC | 374 ± 2 | 389 ± 2 |
| C/C=C(\N)CC.CC | 428 ± 2 | 69 ± 2 |
| C/C=C(/N)CC.CC | 438 ± 9 | 75 ± 2 |

---

Reactions of C/C=C(\Cl)N1NS1.CC(F)N1C=N1

| product | barrier (kJ/mol) | reaction energy (kJ/mol) |
|---|---|---|
| C=C[C@@](Cl)(N1NS1)N1CN1[C@H](C)F | 127 ± 4 | -118 ± 4 |
| C=C[C@@](Cl)([C@@H]1NN1[C@H](C)F)N1NS1 | 128 ± 4 | -141 ± 4 |

---

Reactions of C=CC[C@@H](S)S[C@@H](F)Cl

| product | barrier (kJ/mol) | reaction energy (kJ/mol) |
|---|---|---|
| C=CCC=S.FC(S)Cl | 195 ± 3 | 91 ± 3 |
| C=CC.FC(Cl)SC=S | 327 ± 3 | 78 ± 3 |

---

Reactions of C#CC(C)(CN)CN=S

| product | barrier (kJ/mol) | reaction energy (kJ/mol) |
|---|---|---|
| C#CC(=C)CN.C=NS | 168 ± 9 | 41 ± 9 |
| C=C=C(C)CN=S.C=N | 209 ± 9 | 94 ± 9 |
| C#CC(C)(/C=N/S)CN | 222 ± 9 | -69 ± 9 |

---

Reactions of OC(Br)N=S

| product | barrier (kJ/mol) | reaction energy (kJ/mol) |
|---|---|---|
| O=CN(S)Br | 83 ± 9 | -22 ± 8 |
| O/C=N\SBr | 104 ± 9 | -118 ± 8 |
| Br.N1=S2OC12 | 220 ± 8 | 51 ± 8 |
| O/C(Br)=N/S | 242 ± 8 | -94 ± 8 |

---

Reactions of CNC1=CNOC1Br

| product | barrier (kJ/mol) | reaction energy (kJ/mol) |
|---|---|---|
| Br.CNc1cnoc1 | 77 ± 3 | -25 ± 2 |
| CNC(Br)(C=N)C=O | 89 ± 2 | -141 ± 2 |

---

Reactions of CC(=O)Nc1ccon1

| product | barrier (kJ/mol) | reaction energy (kJ/mol) |
|---|---|---|
| C/C(O)=N\c1ccon1 | 182 ± 3 | 45 ± 3 |
| CC(=O)/N=c1\cco[nH]1 | 265 ± 3 | 93 ± 3 |
| C=C(O)Nc1ccon1 | 314 ± 3 | 101 ± 3 |
| C=C=O.N=c1cco[nH]1 | 322 ± 3 | 245 ± 3 |
| C=C=O.Nc1ccon1 | 331 ± 3 | 161 ± 3 |
| C.O=C=Nc1ccon1 | 363 ± 3 | 75 ± 3 |

---

Reactions of N#CC(Br)OCl.S[C]C1=CC1

| product | barrier (kJ/mol) | reaction energy (kJ/mol) |
|---|---|---|
| N#CC(=O)Br.[Cl-].[SH+]=C=C1CC1 | 23 ± 3 | -310 ± 4 |

---

Reactions of C[C@@]1(Cl)CN2C[C@@H]2[C@]1(N)CN

| product | barrier (kJ/mol) | reaction energy (kJ/mol) |
|---|---|---|
| C[C@@]1(Cl)CN2C[C-]2[C@]1([NH3+])CN | 292 ± 3 | 279 ± 3 |
| C[C@@H](Cl)CN1C[C@@H]1/C(N)=C/N | 361 ± 4 | 25 ± 3 |
| C[C@@H](Cl)CN1C[C@@H]1C(=N)CN | 414 ± 3 | 36 ± 3 |
| CC(Cl)(CN1CC1)C(=N)CN | 427 ± 3 | 45 ± 3 |

---

Reactions of NOC1C=C(O)N1S

| product | barrier (kJ/mol) | reaction energy (kJ/mol) |
|---|---|---|
| NO/C=C/C(O)=N/S | 49 ± 2 | -99 ± 2 |
| N=O.OC1C=CN1S | 252 ± 2 | 142 ± 2 |